Calculated reactions, lowest barriers found (gas phase, electronic energies; products apart; from a machine-learned potential, ±0.6 kcal/mol)

reactant: CC1=C(N(C)C)C1C
product: C/C=C(/C)[C]N(C)C
barrier: 26.8 kcal/mol
reaction energy: 0.2 kcal/mol

reactant: CC1=C(N(C)C)C1C
product: C/C=C(\C)[C]N(C)C
barrier: 34.4 kcal/mol
reaction energy: 2.1 kcal/mol

reactant: CC1=C(N(C)C)C1C
product: C=C=C(CC)N(C)C
barrier: 64.2 kcal/mol
reaction energy: -12.7 kcal/mol

reactant: CC1=C(N(C)C)C1C
product: C.C=C1C=C1N(C)C
barrier: 83.6 kcal/mol
reaction energy: 22.0 kcal/mol

reactant: CC1=C(N(C)C)C1C
product: [CH2-][NH+](C)C1=C(C)C1C
barrier: 85.5 kcal/mol
reaction energy: 68.0 kcal/mol

reactant: CC1=C(N(C)C)C1C
product: CN(C)C1=CC1(C)C
barrier: 87.1 kcal/mol
reaction energy: 1.0 kcal/mol

reactant: CC[C@]1(S)N[C@@H]1N
product: CCC(=S)C(N)N
barrier: 32.0 kcal/mol
reaction energy: -13.0 kcal/mol

reactant: CC[C@]1(S)N[C@@H]1N
product: CCC(N)(S)C=N
barrier: 43.9 kcal/mol
reaction energy: -12.2 kcal/mol

reactant: CC[C@]1(S)N[C@@H]1N
product: CCC=S.N=CN
barrier: 51.7 kcal/mol
reaction energy: 0.4 kcal/mol

reactant: CC[C@]1(S)N[C@@H]1N
product: CCC1=NC1N.S
barrier: 56.8 kcal/mol
reaction energy: 23.4 kcal/mol

reactant: CC[C@]1(S)N[C@@H]1N
product: C/C=C1/NC1N.S
barrier: 69.0 kcal/mol
reaction energy: 30.4 kcal/mol